Lowest calculated barriers found (gas phase, no zero-point energy; relative to the pair in contact; products in contact; from a machine-learned potential, ±0.8 kcal/mol)

product, barrier, reaction energy (kcal/mol)

From C=CCOS(=O)(=O)OC.[Cl-]
C=CCOS(=O)(=O)[O-].CCl	16	-9
C=CCCl.COS(=O)(=O)[O-]	23	-9
C=CC=O.COS(=O)[O-].Cl	61	10
C=CCOS(=O)[O-].COCl	73	62
C=CCO[SH](=O)=O.C=O.[Cl-]	74	14
From COS(=O)(=O)OCc1ccco1.[Cl-]
COS(=O)(=O)[O-].ClCc1ccco1	19	-10
C=C1OC=CC1Cl.COS(=O)(=O)[O-]	29	7
COS(=O)(=O)OC/C(Cl)=C\C=C/[O-]	59	30
COS(=O)(=O)O/C=C\C=C/C=O.[Cl-]	65	23
COS(=O)[O-].ClOCc1ccco1	75	64